Isomers, calculated energies in kJ/mol (electronic energies, gas phase; best shapes found; machine-learned potential, ±3 kJ/mol)

| isomer | energy |
|---|---|
| C#C/C(C)=C(/S)C(C)F | 0 |
| CC=C=C(C)/C(S)=C/F | 11 |
| C=CC1=C(C)C1(S)CF | 66 |